Calculated reactions (electronic energies, gas phase; closed-shell steps only; machine-learned potential)

product, barrier (kJ/mol)

From CC(=O)C(C)C1=CNCO1
CC(=O)[C@@H](C)[C@H]1[CH-][NH+]=CO1	268 ± 3
C=NCC(=O)C(C)C(C)=O	296 ± 3
C=C(O)C(C)C1=CNCO1	299 ± 3
C/C(O)=C(\C)C1=CNCO1	301 ± 3
CC(=O)C(C)=C=CNCO	320 ± 3

From CCN/C=C1\O[C@@H](C)C[C@H]1C
C=CCC(C)C(=O)CNCC	229 ± 3

From C=C1COCCC1O
C=C(C)C(O)CC=O	246 ± 1
C[C@@]12COCC[C@@H]1O2	280 ± 1
C=C1C=CCOC1.O	297 ± 1
C=C(C=O)COCC	373 ± 2
C=CCOCCC=O	378 ± 1